Computed reactant, transition state and product (electronic energies, gas phase; machine-learned potential, ±0.6 kcal/mol)

CC/C(C=C(C)C)=C(\C)O → CC/C(=C\C(C)C)C(C)=O ([1,5] hydrogen shift)

Start (Å)
C 0.02 -2.70 -1.28
C -0.88 -1.56 -0.82
C -0.12 -0.27 -0.60
C 0.76 -0.23 0.58
C 0.65 0.60 1.64
C 1.62 0.53 2.78
C -0.44 1.62 1.78
C -0.18 0.78 -1.44
C -0.98 0.92 -2.69
O 0.54 1.93 -1.23
H 0.47 -2.48 -2.25
H -0.55 -3.63 -1.38
H 0.83 -2.89 -0.57
H -1.67 -1.41 -1.55
H -1.36 -1.84 0.11
H 1.56 -0.97 0.61
H 2.10 1.49 2.95
H 1.09 0.28 3.71
H 2.39 -0.22 2.61
H -0.04 2.63 1.76
H -0.94 1.49 2.74
H -1.18 1.53 0.98
H -1.66 1.77 -2.60
H -0.32 1.12 -3.53
H -1.57 0.03 -2.91
H 1.08 1.79 -0.44

Saddle point (Å), 57 kcal/mol above the start
C -0.81 -2.74 -0.93
C -1.06 -1.28 -0.57
C 0.17 -0.43 -0.69
C 1.06 -0.16 0.39
C 0.76 0.76 1.41
C 1.79 1.06 2.47
C -0.66 1.10 1.76
C 0.36 0.61 -1.61
C -0.42 0.74 -2.89
O 1.13 1.59 -1.28
H -0.48 -2.83 -1.96
H -1.72 -3.34 -0.81
H -0.04 -3.17 -0.29
H -1.86 -0.88 -1.19
H -1.42 -1.24 0.47
H 2.13 -0.21 0.18
H 1.74 2.11 2.77
H 1.60 0.46 3.36
H 2.80 0.85 2.12
H -0.71 2.08 2.23
H -1.07 0.37 2.47
H -1.29 1.10 0.87
H -1.03 1.64 -2.87
H 0.29 0.84 -3.71
H -1.05 -0.13 -3.07
H 1.03 1.43 0.34

Product (Å), -3 kcal/mol from the start
C -0.98 -1.95 -0.30
C -1.19 -0.48 -0.64
C 0.12 0.24 -0.85
C 0.83 0.93 0.06
C 0.63 1.24 1.51
C 1.74 0.54 2.30
C -0.72 0.94 2.14
C 0.76 0.13 -2.21
C -0.10 -0.32 -3.37
O 1.93 0.40 -2.40
H -0.39 -2.45 -1.06
H -1.93 -2.47 -0.20
H -0.44 -2.05 0.64
H -1.79 -0.40 -1.55
H -1.77 0.00 0.14
H 1.77 1.31 -0.33
H 1.71 0.84 3.35
H 1.62 -0.54 2.25
H 2.73 0.79 1.90
H -0.71 1.28 3.18
H -0.94 -0.13 2.15
H -1.53 1.46 1.63
H -0.96 0.34 -3.49
H 0.51 -0.32 -4.28
H -0.48 -1.33 -3.20
H 0.81 2.32 1.61

Changing bonds at start, saddle and product (Å; atoms numbered as listed): O10–H26 0.96, 1.63, 4.58; C5–H26 2.43, 1.30, 1.10


C=C(N)ON(C#N)CC → CCN=C=NCC(N)=O ([3,3] sigmatropic shift)

Start (Å)
C -1.43 2.09 -1.31
C -1.07 1.10 -0.49
N -1.83 0.48 0.49
O 0.26 0.72 -0.50
N 0.39 -0.72 -0.45
C 0.55 -1.17 -1.72
N 0.63 -1.61 -2.79
C 1.53 -1.02 0.44
C 1.17 -0.73 1.88
H -2.42 2.50 -1.25
H -0.71 2.51 -1.99
H -2.82 0.62 0.34
H -1.62 -0.50 0.56
H 1.74 -2.08 0.29
H 2.40 -0.44 0.11
H 2.02 -0.96 2.52
H 0.33 -1.33 2.20
H 0.92 0.32 2.00

Saddle point (Å), 10 kcal/mol above the start
C -1.19 1.75 -1.59
C -1.25 1.09 -0.39
N -2.42 0.67 0.21
O -0.13 0.82 0.23
N 0.24 -0.94 -0.02
C 0.03 -1.02 -1.32
N -0.35 -0.94 -2.43
C 1.64 -0.95 0.41
C 1.72 -0.81 1.92
H -2.09 2.11 -2.08
H -0.23 1.99 -2.00
H -3.16 0.43 -0.41
H -2.25 -0.03 0.92
H 2.04 -1.92 0.09
H 2.20 -0.17 -0.10
H 2.76 -0.86 2.24
H 1.16 -1.61 2.40
H 1.30 0.15 2.23

Product (Å), -59 kcal/mol from the start
C -1.46 0.84 -1.45
C -1.16 1.50 -0.10
N -2.01 2.52 0.20
O -0.28 1.12 0.64
N 0.81 -1.67 -0.70
C 0.24 -0.74 -1.24
N -0.35 0.07 -1.95
C 1.96 -1.54 0.20
C 1.52 -1.75 1.64
H -2.34 0.20 -1.30
H -1.73 1.59 -2.19
H -2.65 2.88 -0.47
H -1.88 3.00 1.07
H 2.68 -2.30 -0.10
H 2.42 -0.56 0.08
H 2.39 -1.70 2.30
H 1.05 -2.72 1.75
H 0.82 -0.98 1.93

Bond lengths, start to saddle to product (Å; atoms in order): O4–N5 1.44, 1.82, 3.28; C1–N7 4.49, 2.94, 1.44


C=CC1CNC(C)=C(OC)[SiH2]1 → COC1=C(C)NC[C@@H]2[C@@H](C)[Si@H]12

Start (Å)
C -0.32 -2.67 2.54
C -0.00 -1.72 1.67
C -0.21 -0.25 1.89
C 1.08 0.55 1.67
N 1.62 0.37 0.33
C 0.88 0.77 -0.78
C 1.71 1.03 -2.00
C -0.47 0.89 -0.78
O -1.10 1.34 -1.94
C -1.64 0.28 -2.71
Si -1.49 0.48 0.71
H -0.76 -2.43 3.50
H -0.16 -3.71 2.32
H 0.44 -1.99 0.72
H -0.53 -0.09 2.92
H 1.85 0.23 2.37
H 0.87 1.61 1.86
H 2.59 0.61 0.25
H 2.29 0.14 -2.26
H 1.08 1.31 -2.84
H 2.41 1.85 -1.81
H -2.19 0.73 -3.54
H -0.85 -0.36 -3.10
H -2.33 -0.33 -2.12
H -2.13 1.67 1.30
H -2.56 -0.50 0.40

Saddle point (Å), 57 kcal/mol above the start
C -1.11 -2.18 1.55
C 0.11 -1.44 1.58
C -0.01 -0.07 2.06
C 1.19 0.83 1.78
N 1.74 0.57 0.45
C 0.94 0.73 -0.68
C 1.72 0.86 -1.95
C -0.42 0.77 -0.65
O -1.09 1.00 -1.86
C -1.61 -0.19 -2.42
Si -1.45 0.61 0.89
H -1.68 -2.23 2.48
H -1.11 -3.13 1.02
H 0.88 -1.65 0.86
H -0.35 0.03 3.09
H 1.99 0.65 2.50
H 0.89 1.88 1.88
H 2.66 0.94 0.32
H 2.35 -0.02 -2.09
H 1.06 0.98 -2.80
H 2.38 1.73 -1.90
H -2.18 0.09 -3.30
H -0.80 -0.87 -2.71
H -2.26 -0.71 -1.71
H -1.90 2.01 1.22
H -1.84 -1.34 0.98

Product (Å), 10 kcal/mol from the start
C -1.37 -2.20 2.31
C -0.55 -1.36 1.36
C 0.08 -0.08 1.96
C 1.50 0.31 1.58
N 1.79 0.12 0.15
C 1.05 0.74 -0.86
C 1.86 1.13 -2.07
C -0.29 0.91 -0.80
O -0.95 1.55 -1.84
C -1.71 0.66 -2.63
Si -1.18 0.25 0.67
H -2.07 -1.58 2.87
H -0.73 -2.71 3.03
H 0.13 -1.92 0.72
H -0.12 0.07 3.02
H 2.23 -0.31 2.11
H 1.66 1.35 1.88
H 2.78 0.19 -0.02
H 2.42 0.26 -2.43
H 1.22 1.49 -2.86
H 2.58 1.90 -1.81
H -2.25 1.25 -3.35
H -1.07 -0.06 -3.14
H -2.43 0.10 -2.01
H -2.55 0.72 0.95
H -1.95 -2.95 1.77

Bond lengths, start to saddle to product (Å; atoms in order): Si11–H26 1.48, 1.99, 3.47; C1–H26 3.78, 1.25, 1.09; C2–Si11 2.82, 2.67, 1.86